Loss of hydrogen sulfide, calculated barrier and reaction energy (gas phase, electronic energies; products apart; closed-shell steps only; ±0.5 kcal/mol)

(barrier, reaction energy; kcal/mol)
NC1=C(O)C1OS>>N=C=C(O)C=O.S  40  -32
C=CCC[Si@@H](C)[C@@H](N)S>>C=CCC[SiH](C)C=N.S  41  +21
OCC(F)(S)S>>OCC(F)=S.S  41  +12
CC[C@@H](C)[C@H](O)S>>CCC(C)C=O.S  46  +11
CC(C)=CC(S)CO>>C=C(C)/C=C/CO.S  49  +20
CS/C=N/C(C=O)=C(/O)S>>CS/C=N/C(=C=O)C=O.S  56  +25